Calculated reactions, lowest barriers found (electronic energies, gas phase; products apart; closed-shell steps only; machine-learned potential)

Reactant: O=C1C=CCC([N+](=O)[O-])C1
Product: O=C1C=CCC=C1.O=NO
Barrier: 43.5 ± 0.7 kcal/mol
Reaction energy: +13.2 ± 0.7 kcal/mol

Reactant: O=C1C=CCC([N+](=O)[O-])C1
Product: O=C1C=CC=CC1.O=NO
Barrier: 45.6 ± 0.7 kcal/mol
Reaction energy: +14.8 ± 0.7 kcal/mol

Reactant: O=C1C=CCC([N+](=O)[O-])C1
Product: O=C1C[C@@H]2C[C@H]3ON2O[C@@H]13
Barrier: 47.0 ± 0.7 kcal/mol
Reaction energy: +14.7 ± 0.7 kcal/mol

Reactant: O=C1C=CCC([N+](=O)[O-])C1
Product: O=NOC1CC=CC(=O)C1
Barrier: 63.3 ± 0.7 kcal/mol
Reaction energy: +1.2 ± 0.7 kcal/mol

Reactant: O=C1C=CCC([N+](=O)[O-])C1
Product: O=[N+](O)C1CC=C=C([O-])C1
Barrier: 95.2 ± 2.1 kcal/mol
Reaction energy: +73.4 ± 2.1 kcal/mol

Reactant: O=C1C=CCC(c2ccco2)C1
Product: C=CC=C=O.C=Cc1ccco1
Barrier: 71.6 ± 0.5 kcal/mol
Reaction energy: +48.4 ± 0.5 kcal/mol

Reactant: O=C1C=CCC(c2ccco2)C1
Product: O[C@@]12C=CC[C@@H](C1)c1occc12
Barrier: 83.2 ± 0.5 kcal/mol
Reaction energy: +14.9 ± 0.5 kcal/mol

Reactant: O=C1C=CCC(c2ccc(Cl)cc2)C1
Product: O=C1C[C@@H]2C[C@@H]3[C@H]1[C@H]1C=C(Cl)[C@@H]3C=C21
Barrier: 79.4 ± 1.0 kcal/mol
Reaction energy: +65.2 ± 1.0 kcal/mol

Reactant: O=C1C=CCC(c2ccc(Cl)cc2)C1
Product: OC1=CC=CC(c2ccc(Cl)cc2)C1
Barrier: 84.6 ± 1.0 kcal/mol
Reaction energy: +10.4 ± 1.0 kcal/mol

Reactant: CSC1CC=CC(=O)C1
Product: CS.O=C1C=CC=CC1
Barrier: 68.5 ± 0.6 kcal/mol
Reaction energy: +19.6 ± 0.6 kcal/mol

Reactant: CSC1CC=CC(=O)C1
Product: CSC1C=C(O)C=CC1
Barrier: 69.5 ± 0.6 kcal/mol
Reaction energy: +12.2 ± 0.6 kcal/mol

Reactant: CSC1CC=CC(=O)C1
Product: CSC1CC=C=C(O)C1
Barrier: 73.0 ± 0.6 kcal/mol
Reaction energy: +51.5 ± 0.6 kcal/mol

Reactant: CSC1CC=CC(=O)C1
Product: C=C(CCC=C=O)SC
Barrier: 79.7 ± 2.1 kcal/mol
Reaction energy: +26.2 ± 0.6 kcal/mol

Reactant: CSC1CC=CC(=O)C1
Product: C=C(C/C=C\C=O)SC
Barrier: 80.8 ± 0.6 kcal/mol
Reaction energy: +26.1 ± 0.6 kcal/mol

Reactant: CSC1CC=CC(=O)C1
Product: CSC1C=CC=C(O)C1
Barrier: 85.9 ± 0.6 kcal/mol
Reaction energy: +10.2 ± 0.6 kcal/mol